Computed reactions, easiest found (gas phase, electronic energies; reactants and products apart; closed-shell steps only; ±0.5 kcal/mol)

Start: C/C=C1/OCC1(C)S
* CC[C@@]12OC[C@]1(C)S2, activation energy 41.6 kcal/mol, ΔE = 0.2 kcal/mol


Start: C1ON[SiH2]1.N/C(=C\F)CS
* NC(CF)(CS)N1OC[SiH2]1, activation energy 43.3 kcal/mol, ΔE = -22.7 kcal/mol  (addition)


Start: FC1(Cl)CC=NC1
* Cl.FC1=CC=NC1, activation energy 57.0 kcal/mol, ΔE = 16.9 kcal/mol  (loss of hydrogen chloride)
* Cl.FC1=CN=CC1, activation energy 59.5 kcal/mol, ΔE = 20.4 kcal/mol  (loss of hydrogen chloride)
* ClC1=CC=NC1.F, activation energy 61.4 kcal/mol, ΔE = 10.2 kcal/mol  (loss of hydrogen fluoride)
* ClC1=CN=CC1.F, activation energy 65.0 kcal/mol, ΔE = 12.8 kcal/mol  (loss of hydrogen fluoride)
* F[C@@H]1CN=C[C@@H]1Cl, activation energy 78.7 kcal/mol, ΔE = 4.8 kcal/mol
* F[C@@H]1CC=N[C@@H]1Cl, activation energy 81.6 kcal/mol, ΔE = 3.5 kcal/mol
* [C-]#[N+]CC(C)(F)Cl, activation energy 83.1 kcal/mol, ΔE = 14.9 kcal/mol